Computed reactions, easiest found (electronic energies, gas phase; products apart)

CC1=CC(F)C=C1C#CN
* CC1=C(C#CN)C=C(F)C1, barrier 34.2 ± 0.7 kcal/mol; reaction energy -2.7 ± 0.7 kcal/mol  ([1,5] hydrogen shift)
* CC1=C(C#CN)C=CC1F, barrier 48.5 ± 0.7 kcal/mol; reaction energy 0.1 ± 0.7 kcal/mol  ([1,5] shift of a group)
* CC1=CC(F)CC1=C=C=N, barrier 63.2 ± 0.7 kcal/mol; reaction energy -4.9 ± 0.7 kcal/mol  ([1,5] hydrogen shift)
C=C(CO)CC(C)(C)SF
* C=C(C)CC(=C)CO.FS, barrier 51.9 ± 0.7 kcal/mol; reaction energy 28.0 ± 0.7 kcal/mol
* C=C(C)CO.C=C(C)SF, barrier 52.8 ± 0.7 kcal/mol; reaction energy 22.4 ± 0.7 kcal/mol
* CC1(C)CC(CO)(CF)S1, barrier 58.6 ± 2.1 kcal/mol; reaction energy -20.1 ± 0.7 kcal/mol
* CC1(C)CC(CO)=CS1.F, barrier 61.5 ± 2.1 kcal/mol; reaction energy -22.1 ± 0.7 kcal/mol  (loss of hydrogen fluoride)
* C=C(C=C(C)C)CO.FS, barrier 70.4 ± 0.7 kcal/mol; reaction energy 27.0 ± 0.7 kcal/mol
C#CC1=C(C)C(=C=S)C1=S
* C#CC(=C=S)C(C)=C=C=S, barrier 18.8 ± 0.7 kcal/mol; reaction energy 9.1 ± 0.7 kcal/mol  (ring opening)
* C=C=C1C(=C)C(=C=S)C1=S, barrier 53.1 ± 0.7 kcal/mol; reaction energy -1.0 ± 0.7 kcal/mol  ([1,5] hydrogen shift)
* C#CC#CC.S=C=C=C=S, barrier 67.3 ± 2.1 kcal/mol; reaction energy 20.4 ± 0.7 kcal/mol  (retro-[2+2] cycloaddition)
* C#CC1=C2SSC=C2C1=C, barrier 71.1 ± 2.1 kcal/mol; reaction energy -5.7 ± 0.7 kcal/mol
C=C1CCBO1
* O=C1CBCC1, barrier 50.9 ± 0.4 kcal/mol; reaction energy 22.0 ± 0.4 kcal/mol  ([1,3] shift of a group)
* BOC(=C)C=C, barrier 64.4 ± 0.4 kcal/mol; reaction energy 26.4 ± 0.4 kcal/mol
* B1C[C@H]2C[C@H]2O1, barrier 79.5 ± 2.1 kcal/mol; reaction energy 11.5 ± 0.4 kcal/mol
* CC1=[O+][BH-]=CC1, barrier 80.9 ± 0.4 kcal/mol; reaction energy 35.0 ± 0.4 kcal/mol  ([1,4] hydrogen shift)
* C#CCCBO, barrier 83.7 ± 0.4 kcal/mol; reaction energy 22.4 ± 0.4 kcal/mol
* C=C=CCBO, barrier 90.1 ± 0.4 kcal/mol; reaction energy 21.2 ± 0.4 kcal/mol
* C[C-]1CC[B+]O1, barrier 91.1 ± 0.4 kcal/mol; reaction energy 71.2 ± 2.0 kcal/mol  ([1,4] hydrogen shift)